Calculated reactions, lowest barriers found (gas phase, electronic energies; reactants and products apart; closed-shell steps only; machine-learned potential)

**C=CCN.[CH2-][S+](C)C**
  [CH2-][S+](C)CC(C)CN   activation energy 32.5 ± 0.6 kcal/mol; energy change -25.5 ± 0.6 kcal/mol


**C/N=C(\C)CC(OC)OC**
  CN/C(C)=C\C(OC)OC   activation energy 63.4 ± 0.7 kcal/mol; energy change 3.8 ± 0.7 kcal/mol
  CN/C(C)=C/C(OC)OC   activation energy 63.6 ± 0.7 kcal/mol; energy change 4.0 ± 0.7 kcal/mol
  C/N=C(C)/C=C\OC.CO   activation energy 66.0 ± 0.7 kcal/mol; energy change 20.4 ± 0.7 kcal/mol
  C.C/N=C(\C)CC(=O)OC   activation energy 99.8 ± 0.7 kcal/mol; energy change -19.3 ± 0.7 kcal/mol


**CN1OCCC(=O)C1(O)CCl**
  C=NOCC/C(O)=C(/O)CCl   activation energy 55.3 ± 0.8 kcal/mol; energy change 16.2 ± 0.8 kcal/mol
  C=NOCC/C(O)=C(\O)CCl   activation energy 59.3 ± 0.8 kcal/mol; energy change 17.5 ± 0.8 kcal/mol
  C=NC(O)(CCl)C(=O)CCO   activation energy 61.4 ± 0.8 kcal/mol; energy change -20.9 ± 0.8 kcal/mol
  CNOCCC(=O)C(=O)CCl   activation energy 77.7 ± 0.8 kcal/mol; energy change 10.0 ± 0.8 kcal/mol


**C=CC(N)SC.N=C([SiH3])CO**
  CS/C(N)=C/CC(N)([SiH3])CO   activation energy 33.0 ± 0.8 kcal/mol; energy change -24.3 ± 0.8 kcal/mol
  CS[C@H](N)[C@@H](C)N/C([SiH3])=C\O   activation energy 38.9 ± 0.8 kcal/mol; energy change -22.6 ± 0.8 kcal/mol
  CSC(N)CCN/C([SiH3])=C\O   activation energy 41.8 ± 0.8 kcal/mol; energy change -22.6 ± 0.8 kcal/mol


**SSC1=NOCC1**
  S=C1CCON1S   activation energy 48.0 ± 0.5 kcal/mol; energy change 14.6 ± 0.5 kcal/mol
  SSC1=CC[OH+][N-]1   activation energy 72.0 ± 0.5 kcal/mol; energy change 57.3 ± 0.5 kcal/mol
  C/C=C(\N=O)SS   activation energy 77.8 ± 0.5 kcal/mol; energy change 26.5 ± 0.5 kcal/mol
  C=CC(N=O)SS   activation energy 83.0 ± 0.6 kcal/mol; energy change 26.8 ± 0.5 kcal/mol


**CC(=O)[C@]1(O)C=CCC[C@H]1F**
  CC(=O)C1(O)C=CCC=C1.F   activation energy 56.2 ± 0.8 kcal/mol; energy change 10.9 ± 0.8 kcal/mol
  C=C1O[C@@H]2CC[C@@H](F)[C@@]1(O)C2   activation energy 70.5 ± 2.1 kcal/mol; energy change 1.7 ± 0.8 kcal/mol
  CC(=O)[C@]12O[C@H]1CCC[C@H]2F   activation energy 73.2 ± 0.8 kcal/mol; energy change 11.0 ± 0.8 kcal/mol
  C=CCCC(F)C(=O)C(C)=O   activation energy 88.5 ± 0.8 kcal/mol; energy change 17.2 ± 0.8 kcal/mol
  O=CC[C@]1(O)C=CCC[C@H]1F   activation energy 88.6 ± 2.1 kcal/mol; energy change 5.7 ± 0.8 kcal/mol


**C=C(CC)C[SiH2]C**
  C=C(C)CC.C=[SiH2]   activation energy 57.6 ± 0.5 kcal/mol; energy change 52.3 ± 0.5 kcal/mol
  C=C(C)CC[SiH2]C   activation energy 95.1 ± 0.5 kcal/mol; energy change 1.2 ± 0.5 kcal/mol
  C#CC[SiH2]C.CC   activation energy 117.5 ± 0.5 kcal/mol; energy change 35.1 ± 0.5 kcal/mol


**O=C(C#CO)C#CCl**
  O=C=C=C(O)C#CCl   activation energy 35.8 ± 0.6 kcal/mol; energy change -19.4 ± 0.6 kcal/mol
  O=C(O)C#CC#CCl   activation energy 61.1 ± 0.6 kcal/mol; energy change -30.6 ± 0.6 kcal/mol
  O=C=CC(=O)C#CCl   activation energy 61.1 ± 0.6 kcal/mol; energy change -37.9 ± 0.6 kcal/mol
  O=C(Cl)C#CC#CO   activation energy 68.2 ± 0.6 kcal/mol; energy change -17.9 ± 0.6 kcal/mol


**CC1=CC(C)C(=S)N=C1**
  C/C=C/C(C)=C\N=C=S   activation energy 31.3 ± 0.6 kcal/mol; energy change -0.6 ± 0.6 kcal/mol
  Cc1cnc(S)c(C)c1   activation energy 39.7 ± 0.7 kcal/mol; energy change -28.0 ± 0.6 kcal/mol
  Cc1c[nH]c(=S)c(C)c1   activation energy 48.3 ± 0.6 kcal/mol; energy change -30.1 ± 0.6 kcal/mol
  C=C/C=C(/C)CN=C=S   activation energy 73.0 ± 0.7 kcal/mol; energy change 6.4 ± 0.6 kcal/mol


**Clc1cccnc1.N#CN=N**
  N#CN1N[C@H]2C=C[C@]1(Cl)C=N2   activation energy 24.7 ± 0.8 kcal/mol; energy change 6.9 ± 0.8 kcal/mol
  N#CN1N[C@H]2C=N[C@@H]1C(Cl)=C2   activation energy 27.3 ± 0.8 kcal/mol; energy change 6.7 ± 0.8 kcal/mol
  N=NC1=N[C@]2(Cl)C=C[C@H]1N=C2   activation energy 37.4 ± 0.8 kcal/mol; energy change 7.6 ± 0.8 kcal/mol
  N=NC1=N[C@H]2C=C[C@]1(Cl)C=N2   activation energy 38.7 ± 0.8 kcal/mol; energy change 9.1 ± 0.8 kcal/mol
  N#C/N=N\[C@H]1C=CN=C[C@@H]1Cl   activation energy 52.0 ± 2.2 kcal/mol; energy change 14.0 ± 0.8 kcal/mol
  ClC1=CN=C[C@H]2NN=C=N[C@@H]12   activation energy 52.6 ± 0.8 kcal/mol; energy change 34.8 ± 0.8 kcal/mol
  Cl[C@]12C=CC=N[C@H]1NN=C=N2   activation energy 52.6 ± 0.8 kcal/mol; energy change 33.1 ± 0.8 kcal/mol
  ClC1=CN=C[C@H]2N=C=NN[C@@H]12   activation energy 55.8 ± 0.8 kcal/mol; energy change 34.9 ± 0.8 kcal/mol


**CCCOC(SCl)C1=CCC1**
  C=CC(=C)C(OCCC)SCl   activation energy 36.5 ± 0.8 kcal/mol; energy change -8.9 ± 0.8 kcal/mol
  CCCOC(=S)C1=CCC1.Cl   activation energy 58.5 ± 0.8 kcal/mol; energy change -5.6 ± 0.8 kcal/mol
  CC[C@H]1O[C@@H](SCl)C12CCC2   activation energy 67.4 ± 2.1 kcal/mol; energy change -6.9 ± 0.8 kcal/mol
  CCCO[C@H](SCl)[C@H]1[C@H]2C[C@H]21   activation energy 81.1 ± 0.8 kcal/mol; energy change 22.3 ± 0.8 kcal/mol
  ClS[C@H]1OCCC[C@H]2CC[C@@H]21   activation energy 104.9 ± 0.8 kcal/mol; energy change -21.5 ± 0.8 kcal/mol


**C=C([SiH2]CN)C(S)S**
  C=C(C=S)[SiH2]CN.S   activation energy 47.3 ± 0.6 kcal/mol; energy change 13.4 ± 0.6 kcal/mol
  C=C1[C@H](S)S[Si@@H]1CN.[H][H]   activation energy 49.9 ± 0.6 kcal/mol; energy change 5.8 ± 0.6 kcal/mol
  C[C@]1([SiH2]CN)S[C@@H]1S   activation energy 51.5 ± 0.6 kcal/mol; energy change -6.3 ± 0.6 kcal/mol
  SC(S)C1CNC[SiH2]1   activation energy 52.3 ± 0.6 kcal/mol; energy change -8.9 ± 0.6 kcal/mol